Calculated reactions, lowest barriers found (gas phase, electronic energies; reactants and products apart; closed-shell steps only)

# C/C=N/OCN.C=C(N)CSC

| product | barrier (kcal/mol) | reaction energy (kcal/mol) |
|---|---|---|
| CS/C=C(\N)CC(C)NOCN | 32.3 ± 0.8 | -14.6 ± 0.8 |


# FC1=NCC1Br.O/C=C(\Cl)C=S

| product | barrier (kcal/mol) | reaction energy (kcal/mol) |
|---|---|---|
| O=C[C@](Cl)(C=S)[C@]1(F)NC[C@H]1Br | 18.2 ± 0.8 | -14.4 ± 0.8 |
| O[C@H]1C(Cl)=CSN2C[C@H](Br)[C@]12F | 20.8 ± 0.8 | -21.8 ± 0.8 |
| O/C=C(\Cl)[C@H](S)[C@]1(F)N=C[C@@H]1Br | 37.8 ± 0.9 | -14.7 ± 0.8 |
| O[C@H](/C(Cl)=C\S)[C@]1(Br)CN=C1F | 39.9 ± 0.8 | -13.7 ± 0.8 |
| OC[C@](Cl)(C=S)[C@]1(F)N=C[C@@H]1Br | 44.1 ± 0.9 | -5.0 ± 0.8 |


# CC[C@H]1CC[C@@H]1SC

| product | barrier (kcal/mol) | reaction energy (kcal/mol) |
|---|---|---|
| CCC1[CH-][S+](C)CC1 | 62.4 ± 2.1 | +36.0 ± 0.6 |
| C=C.CC/C=C/SC | 69.3 ± 2.1 | +24.0 ± 0.6 |
| C=CCC.C=CSC | 73.5 ± 2.1 | +21.5 ± 0.6 |
| C=S.CCC1CCC1 | 78.3 ± 2.1 | +28.7 ± 0.6 |


# CC/C=N/CC.CC1CCN=N1

| product | barrier (kcal/mol) | reaction energy (kcal/mol) |
|---|---|---|
| CCN[C@H](CC)[C@@H]1CN=N[C@H]1C | 85.2 ± 0.9 | -14.6 ± 0.8 |